Calculated barriers (gas phase, no zero-point energy; relative to the pair in contact)

C[S-].NC/C=C/CCl

| product | barrier (kJ/mol) |
|---|---|
| C=CC(CN)SC.[Cl-] | 52 ± 2 |
| C=C/C=C/N.CS.[Cl-] | 99 ± 2 |
| C=C=CCN.CS.[Cl-] | 111 ± 2 |


CC#[O+].CC(=O)C/C=C/CCl

| product | barrier (kJ/mol) |
|---|---|
| CC(=O)CCC(CCl)CC#[O+] | 192 ± 3 |


N#CC/C=C/CCl.O=N[O-]

| product | barrier (kJ/mol) |
|---|---|
| N#C[CH-]/C=C/CCl.O=NO | 42 ± 3 |
| C=CC(CC#N)ON=O.[Cl-] | 89 ± 3 |
| N#CCC(/C=C/Cl)N([O-])O | 151 ± 3 |


O=[N+]([O-])/C=C/CCl.[BH4-]

| product | barrier (kJ/mol) |
|---|---|
| B.[O-][N+]([O-])=CCCCl | 38 ± 2 |
| C=CC[N+](=O)[O-].[BH3-]Cl | 93 ± 2 |


C=[O+]C.N#Cc1ccc(/C=C/CCl)cc1

| product | barrier (kJ/mol) |
|---|---|
| C[O+]1C[C@H]2C=C(/C=C/CCl)[C@@H]1C=C2C#N | 74 ± 5 |


CC(C)(C)/C=C/CCl.[F-]

| product | barrier (kJ/mol) |
|---|---|
| C=C=CC(C)(C)C.F.[Cl-] | 31 ± 3 |
| CC(C)(C)/C=C/CF.[Cl-] | 40 ± 3 |
| C=C(C)C.C=CCCl.[F-] | 296 ± 3 |


OCC/C=C/CCl.[F-]

| product | barrier (kJ/mol) |
|---|---|
| OCC/C=C/CF.[Cl-] | 36 ± 2 |


C#C/C=C/CCl.C=C[O-]

| product | barrier (kJ/mol) |
|---|---|
| C#C/C=C/COC=C.[Cl-] | 45 ± 3 |
| C=CO.[CH-]=C=C/C=C/Cl | 48 ± 3 |
| C=CC=C=COC=C.[Cl-] | 72 ± 3 |
| [CH-]=C(/C=C/CCl)OC=C | 87 ± 3 |
| C#CC(C=C)OC=C.[Cl-] | 88 ± 3 |


FC(F)(F)O/C=C\CCl.[F-]

| product | barrier (kJ/mol) |
|---|---|
| C=CC(F)OC(F)(F)F.[Cl-] | 48 ± 3 |
| F/C=C/CCl.[O-]C(F)(F)F | 125 ± 3 |
| C=CC=O.FC(F)(F)F.[Cl-] | 222 ± 3 |
| F[C-](F)F.O=CC(F)CCl | 250 ± 3 |


C=C/C=C/CCl.C=[O+]C

| product | barrier (kJ/mol) |
|---|---|
| C=C[CH+]C=C.COCCl | 7 ± 3 |
| C=C[CH+]C=C.C=O.CCl | 219 ± 3 |


C[Si](C)(C)/C=C/CCl.O=P([O-])(O)O

| product | barrier (kJ/mol) |
|---|---|
| C=CC(OP(=O)(O)O)[Si](C)(C)C.[Cl-] | 89 ± 4 |


ClC/C=C\Br.[F-]

| product | barrier (kJ/mol) |
|---|---|
| C#CCCl.F.[Br-] | 11 ± 2 |
| FC/C=C\Br.[Cl-] | 38 ± 2 |
| F/C=C/CCl.[Br-] | 94 ± 2 |